Computed reactions, easiest found (electronic energies, gas phase; relative to separate molecules; products apart, ions in contact; closed-shell steps only)

Reactant: CC(/C=C/Br)(COO)N=N
Product: C=O.CC(/C=C/Br)=[N+]=N.[OH-]
Reaction energy: 27.7 ± 2.1 kcal/mol
Barrier: 45.3 ± 2.1 kcal/mol

* * *

Reactant: C#CN(C)SC.O=CC1=P23C=CC12S3
Product: CSN(C)C#CP1C=CC(=S)/C1=C/O
Reaction energy: -89.6 ± 1.0 kcal/mol
Barrier: 0.1 ± 1.0 kcal/mol

* * *

Reactant: C=NC(C)(C=O)CCl
Product: C#N.C/C(=C/O)CCl
Reaction energy: 7.8 ± 0.6 kcal/mol
Barrier: 46.8 ± 0.6 kcal/mol

Reactant: C=NC(C)(C=O)CCl
Product: CC1=NCOC1CCl
Reaction energy: -13.8 ± 0.6 kcal/mol
Barrier: 56.6 ± 0.6 kcal/mol

Reactant: C=NC(C)(C=O)CCl
Product: C=NC(Cl)(C=O)CC
Reaction energy: -2.8 ± 0.6 kcal/mol
Barrier: 67.2 ± 0.6 kcal/mol

Reactant: C=NC(C)(C=O)CCl
Product: C=C(C=O)CCl.C=N
Reaction energy: 18.2 ± 0.6 kcal/mol
Barrier: 68.7 ± 0.6 kcal/mol

* * *

Reactant: C=CC(=C=C(C)O)CS
Product: C/C=C1\CS\C1=C(\C)O
Reaction energy: -18.5 ± 0.6 kcal/mol
Barrier: 45.7 ± 2.1 kcal/mol

Reactant: C=CC(=C=C(C)O)CS
Product: C=C/C(=C\C(C)=O)CS
Reaction energy: -24.0 ± 0.6 kcal/mol
Barrier: 46.4 ± 0.6 kcal/mol

Reactant: C=CC(=C=C(C)O)CS
Product: C=S.CC=C=C=C(C)O
Reaction energy: 33.6 ± 0.6 kcal/mol
Barrier: 52.3 ± 0.6 kcal/mol

Reactant: C=CC(=C=C(C)O)CS
Product: C=C/C(=C\C(=C)O)CS
Reaction energy: -12.6 ± 0.7 kcal/mol
Barrier: 62.9 ± 0.6 kcal/mol

Reactant: C=CC(=C=C(C)O)CS
Product: C.C=CC(=C=C=O)CS
Reaction energy: 13.5 ± 0.6 kcal/mol
Barrier: 94.8 ± 0.6 kcal/mol

* * *

Reactant: COCOC1=[NH+]C(=O)C(C)=C1
Product: C=O.COC1=[NH+]C(=O)C(C)=C1
Reaction energy: 8.7 ± 0.8 kcal/mol
Barrier: 64.6 ± 0.8 kcal/mol

* * *

Reactant: CC(N=C=CN[SiH3])ON
Product: CC(=O)N=C=CN[SiH3].N
Reaction energy: -36.3 ± 0.6 kcal/mol
Barrier: 71.2 ± 0.7 kcal/mol

* * *

Reactant: C=CC(CO)(CF)C(C)C
Product: C/C=C(\CF)C(C)C.C=O
Reaction energy: 17.3 ± 0.7 kcal/mol
Barrier: 47.1 ± 0.7 kcal/mol

Reactant: C=CC(CO)(CF)C(C)C
Product: C/C=C(\CO)CF.C=CC
Reaction energy: 21.8 ± 0.7 kcal/mol
Barrier: 62.0 ± 0.7 kcal/mol

Reactant: C=CC(CO)(CF)C(C)C
Product: CC(C)[C@]1(CF)CO[C@H]1C
Reaction energy: 3.5 ± 0.7 kcal/mol
Barrier: 69.5 ± 0.7 kcal/mol

Reactant: C=CC(CO)(CF)C(C)C
Product: CC(C)[C@]1(CF)CO[C@@H]1C
Reaction energy: 4.4 ± 0.7 kcal/mol
Barrier: 74.1 ± 0.7 kcal/mol

Reactant: C=CC(CO)(CF)C(C)C
Product: CC(C)[C@]1(CO)[C@H](C)[C@H]1F
Reaction energy: 5.5 ± 0.7 kcal/mol
Barrier: 80.0 ± 2.1 kcal/mol

Reactant: C=CC(CO)(CF)C(C)C
Product: C=CC(CF)C(C)C.C=O
Reaction energy: 19.2 ± 0.7 kcal/mol
Barrier: 93.3 ± 0.7 kcal/mol

Reactant: C=CC(CO)(CF)C(C)C
Product: C[C@H]1CCC[C@]1(CO)CF
Reaction energy: -17.5 ± 0.7 kcal/mol
Barrier: 106.0 ± 0.7 kcal/mol

* * *

Reactant: CC(C)=C=CN/C=C(\C)N
Product: C#CC(C)(C)C(C)(N)C=N
Reaction energy: -2.2 ± 0.7 kcal/mol
Barrier: 40.0 ± 0.7 kcal/mol